Easiest reactions found, calculated (electronic energies, gas phase; relative to separate molecules; ±0.5 kcal/mol)

product, barrier, reaction energy (kcal/mol)

**C1=C[C@@H]2C[C@H]1O2.C=CC(O)=C=O**
O=C1C(O)=CC[C@H]2[C@@H]1[C@@H]1C[C@H]2O1	13.2	-80.4  ([4+2] cycloaddition)
C=CC(=C=O)O[C@H]1C[C@@H]2C[C@H]1O2	44.3	-31.5  (addition)